Computed reactions and barriers (gas phase, no zero-point energy; reactants and products apart; machine-learned potential)

reactant: C=C1CO[CH:1]([OH:2])[O:3]1
product: C=C(CO[CH:1]=[O:2])[OH:3]
bonds: broken C1-O3, O2-H4; formed O3-H4
barrier: 41.4 ± 0.3 kcal/mol
reaction energy: -7.2 ± 0.3 kcal/mol

reactant: C1O[CH:2]([OH:3])[O:4]C1=[CH2:1]
product: C(O[CH:2]=[O:3])C([CH3:1])=[O:4]
bonds: broken C2-O4, O3-H5; formed C1-H5
barrier: 43.1 ± 0.3 kcal/mol
reaction energy: -16.4 ± 0.3 kcal/mol

reactant: C=C1C[O:1][CH:2]([OH:3])O1
product: C=C(C[OH:1])O[CH:2]=[O:3]
bonds: broken O1-C2, O3-H4; formed O1-H4
barrier: 43.9 ± 0.3 kcal/mol
reaction energy: -0.2 ± 0.3 kcal/mol

reactant: O[CH:4]1[O:3][CH2:2]C(=[CH2:1])[O:5]1
product: C1(=[O:5])[CH2:1][CH2:2]1.O[CH:4]=[O:3]
bonds: broken C2-O3, C4-O5; formed C1-C2
barrier: 52.6 ± 0.3 kcal/mol
reaction energy: +22.5 ± 0.3 kcal/mol

reactant: C=C(O[OH:1])C1=[C:2](O)PC[N:3]1[F:4]
product: C=C1O[O:1][C:2]2(O)PC[N:3]=C12.[FH:4]
bonds: broken O1-H5, N3-F4; formed O1-C2, F4-H5
barrier: 14.9 ± 0.8 kcal/mol
reaction energy: -41.4 ± 0.8 kcal/mol

reactant: C=C(OO)C1=C(O)[PH:1]C[N:2]1[F:3]
product: C=C(OO)C1=[N:2]C[PH:1]([F:3])=C1O
bonds: broken N2-F3; formed P1-F3
barrier: 24.1 ± 0.8 kcal/mol
reaction energy: -39.5 ± 0.8 kcal/mol

reactant: C=C(OO)C1=C(O)[PH:1]C[N:2]1[F:3]
product: C=C(OO)C1=[N:2]C[P:1]=C1O.[FH:3]
bonds: broken P1-H4, N2-F3; formed F3-H4
barrier: 26.4 ± 0.8 kcal/mol
reaction energy: -42.4 ± 0.8 kcal/mol

reactant: C=C(OO)C1=[C:1](O)PC[N:2]1[F:3]
product: C=C(OO)C1=[N:2]CP[C:1]1(O)[F:3]
bonds: broken N2-F3; formed C1-F3
barrier: 28.9 ± 0.8 kcal/mol
reaction energy: -45.8 ± 0.8 kcal/mol

reactant: C=[C:1](C1=C([OH:3])PCN1F)[O:2]O
product: C=[C:1]=C1C(=[O:3])PCN1F.O[OH:2]
bonds: broken C1-O2, O3-H4; formed O2-H4
barrier: 44.0 ± 0.8 kcal/mol
reaction energy: +30.2 ± 0.8 kcal/mol

reactant: OC[C@@:1]([C@]1(CF)[C@H]2CN21)([OH:2])[F:3]
product: OC[C:1]([C@]1(CF)[C@H]2CN21)=[O:2].[FH:3]
bonds: broken C1-F3, O2-H4; formed F3-H4
barrier: 43.9 ± 0.8 kcal/mol
reaction energy: +10.1 ± 0.8 kcal/mol

reactant: CN(C)[C:1]#[N:2].[BrH:3]
product: CN(C)[C:1](=[NH:2])[Br:3]
bonds: broken Br3-H4; formed C1-Br3, N2-H4
barrier: 10.3 ± 0.4 kcal/mol
reaction energy: -14.3 ± 0.5 kcal/mol

reactant: C[N:1](C#N)[CH3:2].[BrH:3]
product: C[NH:1]C#N.[CH3:2][Br:3]
bonds: broken N1-C2, Br3-H4; formed N1-H4, C2-Br3
barrier: 54.7 ± 0.4 kcal/mol
reaction energy: -1.1 ± 0.4 kcal/mol

reactant: C[N:2](C)[C:1]#N.[BrH:3]
product: C[N:2](C)[Br:3].N#[CH:1]
bonds: broken C1-N2, Br3-H4; formed C1-H4, N2-Br3
barrier: 66.0 ± 0.4 kcal/mol
reaction energy: +22.8 ± 0.5 kcal/mol